Addition, calculated (electronic energies, gas phase; relative to separate molecules; closed-shell steps only)

reaction energy, barrier in kcal/mol
- NC(O)=C=O.OCC1(O)C=C1 → NC(=O)C(=O)[C@H]1C[C@@]1(O)CO: -96.8 ± 0.8, 7.8 ± 0.8
- C=C1C=C(S)O1.NCC1=C(N)C1 → C=C1OC(=S)[C@H]1[C@]1(CN)C[C@H]1N: -66.8 ± 0.9, 11.4 ± 0.9
- C/C(O)=C(/N)O.CSC1=CNC1 → CS[C@H]1CN[C@@H]1[C@@](C)(O)C(N)=O: -55.6 ± 0.8, 11.6 ± 0.9
- C[C@H]1S[C@H]1S.S=C=C=C1BC1 → C[C@H]1S[C@H]1SC(=S)/C=C1/BC1: -45.8 ± 2.1, 20.8 ± 2.2
- CC(P)OC#N.N=C1CNC1 → CC(P)OC(=N)NC1=CNC1: -23.6 ± 0.8, 26.9 ± 0.8
- CC#CC(O)O.NCC(=O)S → C/C(=C\C(O)O)OC(=S)CN: -24.1 ± 0.8, 30.6 ± 0.8
- C=C/C=C(/F)Br.CC=C=NC=N → C/C=C(\N=C=N)C(C)/C=C(/F)Br: -39.3 ± 0.8, 35.2 ± 0.8
- C/C(Br)=C/CO.NSCCC=O → C[C@](Br)(/C=C\O)[C@H](O)CCSN: -20.9 ± 0.8, 37.9 ± 0.8
- C/C(Br)=C/CO.NSCCC=O → C[C@H](Br)[C@@H](CO)O/C=C\CSN: -7.5 ± 0.8, 38.6 ± 0.8
- CC(=O)C(=O)F.O=CC=C=C=S → CC(=O)C(O)(F)OC=C=C=C=S: 5.8 ± 0.8, 43.0 ± 2.2
- C=C=C(N)N.SCCCBr → CC(SCCCBr)=C(N)N: -44.6 ± 0.7, 47.1 ± 0.7
- C=CCPC=C.CCO[SiH2]O → C=CPCC(C)O[SiH2]OCC: -15.1 ± 0.8, 48.8 ± 0.8
- C=C=NC(=N)Cl.CCN(C)C → C=C(CCN(C)C)/N=C(\N)Cl: -35.9 ± 0.8, 58.0 ± 0.8
- C/C=N/C(=O)Br.P[C@H]1C[C@H]1Cl → C/C=N/[C@H](Br)OP[C@H]1C[C@H]1Cl: -14.1 ± 0.8, 58.2 ± 0.8
- C=NC1(Cl)CC1.COC#N → C=N[C@]1(Cl)C[C@H]1C(=N)OC: -27.9 ± 0.7, 78.4 ± 0.7